Loss of water, calculated (electronic energies, gas phase; products apart; closed-shell steps only; ±0.6 kcal/mol)

barrier, reaction energy in kcal/mol
C=CC(CC)C(O)(O)CF → C=CC(CC)C(=O)CF.O: 44, +11
C=CSN(O)C(C)CC → C=CS/N=C(\C)CC.O: 54, -33
C[Si](C)(C)O/C=C\CCO → C=C/C=C\O[Si](C)(C)C.O: 67, +9
CC(=C=O)C(=O)C(C)(C)O → C=C(C)C(=O)C(C)=C=O.O: 71, +19
COCC(N)CO → C=C(N)COC.O: 77, +8
C[C@@H](N)[C@](O)(S)CO → C/C(N)=C(\S)CO.O: 79, +11